Calculated reaction energies (gas phase, no zero-point energy; products apart; ±0.02 eV)

reaction, reaction energy (eV)
C/C(Br)=C(\N)CCl>>C=C(N)C(C)(Cl)Br  +0.08
C/C(Br)=C(\N)CCl>>C=C(N)C(=C)Br.Cl  +0.77
C/C(Br)=C(\N)CCl>>Br.C=C=C(N)CCl  +1.47
C/C(Br)=C(\N)CCl>>C=C(Br)C(=N)CCl.[H][H]  +1.52
C/C(Br)=C(\N)CCl>>C/C(Br)=C(\[NH3+])[CH-]Cl  +2.60
C/C(Br)=C(\N)CCl>>C[C@@]1(Br)N[C@H]1CCl  +0.60
C/C(Br)=C(\N)CCl>>C=C(Br)/C(N)=C/Cl.[H][H]  +1.50
C=C[C@@H]1C[C@@]1(C)OC>>C=C(C/C=C\C)OC  -0.46